Calculated reaction energies (gas phase, no zero-point energy; products apart; closed-shell steps only; machine-learned potential, ±0.8 kcal/mol)

From CCN(C)C(CC)(NC)ON

| product | reaction energy (kcal/mol) |
|---|---|
| CC/C(=N/C)ON.CCNC | 12.4 |
| C=N.CC[C-](ON)[NH+](C)CC | 71.6 |